Calculated reaction energies (gas phase, electronic energies; products apart; closed-shell steps only; ±0.5 kcal/mol)

Start: CC[C@H](O)[C@H](C)Cl
→ C/C=C(/O)CC.Cl: ΔE 17.5 kcal/mol
→ CCC(O)CCCl: ΔE 3.6 kcal/mol
→ CC.CC(Cl)C=O: ΔE 17.5 kcal/mol
→ CCC=O.CCCl: ΔE 16.5 kcal/mol

---

Start: C=CC(C)(N)CF
→ C=CC(C)=N.CF: ΔE 16.8 kcal/mol
→ C=CC(=C)CF.N: ΔE 14.8 kcal/mol
→ C=C.CC(=N)CF: ΔE 19.1 kcal/mol
→ C[C@H]1N[C@@]1(C)CF: ΔE 7.5 kcal/mol

---

Start: CC(=O)[C@H](C)[C@H](C)[SiH3]
→ C[C@H]1[C@H](C)O[SiH2][C@H]1C: ΔE -32.2 kcal/mol
→ C=C(O)[C@H](C)[C@H](C)[SiH3]: ΔE 11.2 kcal/mol
→ C/C(O)=C(\C)C(C)[SiH3]: ΔE 10.3 kcal/mol
→ C/C=C(/C)[SiH3].CC=O: ΔE 26.9 kcal/mol
→ C[SiH2][C@@H](C)[C@@H](C)C=O: ΔE -3.1 kcal/mol
→ C=C=O.CCC(C)[SiH3]: ΔE 28.6 kcal/mol